Isomers, calculated energies in kcal/mol (gas phase, no zero-point energy; best shapes found)

C/C=C1/C(F)=CC(N)N1[SH]=O  0
C/C=C1/C(F)=CC(N)N1OS  31 ± 1
C/C=C(NOS)/C(F)=C\C=N  44 ± 1

C=C1C[C@]2(C)C[C@@H](CO2)C1=O  0
C=C1CC(=C)C(=O)C(CO)C1  12 ± 1
C=C(C=O)CC1(C)C=CCO1  23 ± 1

O=NC(=O)C1=NOCN1  0
C=[NH+]/C(=N/[O-])C(=O)N=O  28 ± 2
O=NC(=O)C1(N=O)CN1  35 ± 2

CC1CCC(CO)=NC1  0
OC[C@]12CC[C@H](CN1)C2  2 ± 1
CC1CC/C(=C/O)NC1  6 ± 1
NCC1CC=C(CO)C1  11 ± 1
C=NC1(CO)CCCC1  13 ± 1

COC1=C(CCl)CSC1  0
C=C1CSCC1(Cl)OC  1 ± 1
CO[C@]12CSC[C@@]1(Cl)C2  10 ± 1
C=C(C)C(Cl)(C=S)OC  20 ± 1

CCC(=N)CCC=O  0
CCC(C=N)CC=O  5 ± 1
CCC(N)/C=C/C=O  8 ± 1
C[C@H]1[C@H](N)[C@@H]1/C=C\O  24 ± 1
CCC(N)C=C=CO  33 ± 1